Loss of propene: 10 computed examples (electronic energies, gas phase; products apart; closed-shell steps only)

reaction energy, barrier in kJ/mol
- C#CC(=C)SCCC → C#CC(C)=S.C=CC: +87 ± 2, 193 ± 2
- COC(=C=O)SCC(C)Cl → C=CC.COC(=S)C(=O)Cl: -7 ± 3, 201 ± 3
- CC(C)N(S)C(N)=S → C=CC.N/C(S)=N\S: +137 ± 2, 218 ± 2
- CC(C)N(S)C(N)=S → C=CC.N/C(S)=N/S: +134 ± 2, 231 ± 2
- C=CCN(C)C(O)C#N → C=CC.C=NC(O)C#N: +73 ± 3, 247 ± 3
- CC/C(Cl)=C(\N)CC(C)C → C=C(N)C(Cl)CC.C=CC: +104 ± 3, 254 ± 3
- CCCC(P)=C=NO → C=CC.ONC#CP: +161 ± 2, 270 ± 3
- C=CC(N)(O)/C=C/C → C=CC.C=CC(N)=O: -11 ± 2, 303 ± 2
- C=C(C)C(=C=C(O)CN)NC → C=CC.CNC#CC(=O)CN: +90 ± 3, 307 ± 4
- C=CC/C(=C/C)OCC → C=CC.CC#COCC: +182 ± 2, 339 ± 2